[R]CC(=O)OCC=C: computed barriers against R (gas phase, electronic energies; closed-shell steps only; lowest routes found; from a machine-learned potential, ±2 kJ/mol)

R = trifluoromethyl: C=CCOC(=O)CC(F)(F)F → FC(F)(F)C=C1OCCCO1

| R | barrier relative to R = H (kJ/mol) | reaction energy (kJ/mol) |
|---|---|---|
| isopropenyl | -5 | 57 |
| acetyl | -21 | 50 |
| methoxycarbonyl | -14 | 55 |
| H | 0 | 77 |
| cyanomethyl | -12 | 69 |
| isopropyl | 6 | 74 |
| aminomethyl | -4 | 77 |
| nitro | -12 | 61 |
| silyl | -18 | 61 |
| bromo | -17 | 68 |
| cyano | -30 | 40 |
| chloromethyl | -12 | 67 |
| ethyl | -16 | 72 |
| trifluoromethyl | -6 | 66 |
(R = H: 324 kJ/mol)